Calculated barriers (gas phase, no zero-point energy; machine-learned potential, ±0.8 kcal/mol)

reaction, barrier (kcal/mol)
CCC1=C(Cl)C(C#CBr)N=C1>>CCC1=CN=C(C#CBr)C1Cl  31